NCC1=CC(=O)NC1=O with 10 partners: lowest computed barriers found (electronic energies, gas phase; relative to separate molecules; ±0.8 kcal/mol)

| partner | products | barrier (kcal/mol) | reaction energy (kcal/mol) |
|---|---|---|---|
| formonitrile oxide | NC[C@@]12ON=C[C@@H]1C(=O)NC2=O | 10.5 | -45.3 |
| hydrogen fluoride | NC/C(=C/C(N)=O)C(=O)F | 38.1 | 4.6 |
| nitrone | CN1C[C@@H]2C(=O)NC(=O)[C@]2(CN)O1 | 6.5 | -32.0 |
| ammonia | NCC1=C([O-])NC(=O)C1[NH3+] | 21.6 | 20.3 |
| methyl vinyl ether | COC(C)OC1=NC(=O)C=C1CN | 34.5 | -0.6 |
| phosphaethene | CPC1C(=O)NC(=O)/C1=C\N | 14.4 | -44.5 |
| phosphine | NCC1(P)CC(=O)NC1=O | 38.7 | -26.5 |
| formic acid | NC[C@@H]1C(=O)NC(=O)[C@H]1OC=O | 37.8 | -13.1 |
| N,N-dimethylvinylamine | CC(N(C)C)N1C(=O)C=C(CN)C1=O | 20.4 | -21.0 |
| vinyl alcohol | NCC1=CC(=O)NC1(O)CC=O | 22.5 | -11.4 |